[3,3] sigmatropic shift, calculated (electronic energies, gas phase; closed-shell steps only; machine-learned potential)

barrier in kcal/mol
C=C1C[C@@H](O)/C(=N\N)O[C@H]1F | NN1C/C(=C\F)CC(O)C1=O | 49.6 ± 0.8
C=NC1CC=NO1 | O=NC1CC=NC1 | 50.5 ± 0.5
C=CC(C)C(C)(C)C=O | C/C=C/COC=C(C)C | 43.4 ± 0.4
C=NC1CC=NO1 | C=CN1CN=CO1 | 64.4 ± 0.5
C#COC(O)C(=C)C | C/C(=C/O)CC=C=O | 18.8 ± 0.3
C=N[C@@H](C)[C@@](C)(Br)N=S | C/C=N/CS/N=C(\C)Br | 26.5 ± 2.1
NC1=C=COC2NC=C12 | NC1=C(C=O)C2NC=C12 | 45.5 ± 0.7
C#COS/C=C(\C)NC | CNC(C)(C=S)C=C=O | 2.0 ± 0.7
C=C[C@@H]1C[C@H](F)C1=C=S | FC1C#CSC/C=C/C1 | 21.5 ± 0.6
CC=C=CSC(=O)Cl | C#CC(C)OC(=S)Cl | 46.5 ± 0.6
C=CSC/C=C/O | C=CC(O)CC=S | 26.3 ± 0.6
C=C=C=C(Cl)OC#CN | C=C(C#CCl)C(N)=C=O | 18.4 ± 0.7